Calculated reactions (electronic energies, gas phase)

Reactant: CC(=N)CCC(F)=S
Product: CC1(N)CC=C(F)S1
Barrier: 28.0 ± 0.6 kcal/mol

Reactant: CC(=N)CCC(F)=S
Product: CC(=N)CC=C=S.F
Barrier: 64.9 ± 0.6 kcal/mol

Reactant: CC(=N)CCC(F)=S
Product: CC(=N)C/C=C(\F)S
Barrier: 66.3 ± 0.6 kcal/mol

Reactant: CC(=N)CCC(F)=S
Product: C=C(N)CCC(F)=S
Barrier: 70.4 ± 0.6 kcal/mol

Reactant: CC(=N)CCC(F)=S
Product: CC1CC=C(F)SN1
Barrier: 73.0 ± 0.6 kcal/mol

Reactant: C=CC#COC(C)C
Product: C=CC.C=CC=C=O
Barrier: 32.4 ± 0.3 kcal/mol

Reactant: C=CC#COC(C)C
Product: CC=C=C1OC1(C)C
Barrier: 75.5 ± 0.3 kcal/mol

Reactant: C#CCC(=S)ON(C)C=S
Product: C#CCC(=O)SS/C=N/C
Barrier: 28.6 ± 0.7 kcal/mol

Reactant: C#CCC(=S)ON(C)C=S
Product: C#CCC(=O)S.C=NC=S
Barrier: 33.4 ± 0.7 kcal/mol

Reactant: C#CCC(=S)ON(C)C=S
Product: C#CCC(=O)S.CN=C=S
Barrier: 36.3 ± 2.1 kcal/mol

Reactant: C#CCC(=S)ON(C)C=S
Product: CN(C=S)OC1C=C=CS1
Barrier: 60.3 ± 0.7 kcal/mol

Reactant: CC1=CSN=C(F)C1CN
Product: CC1=C[SH+][N-]C(F)=C1CN
Barrier: 39.1 ± 0.7 kcal/mol

Reactant: CC1=CSN=C(F)C1CN
Product: C=N.CC1=CC(F)=NSC1
Barrier: 52.8 ± 0.7 kcal/mol

Reactant: CC1=CSN=C(F)C1CN
Product: C=C1C(C)=CSN=C1F.N
Barrier: 54.9 ± 0.7 kcal/mol

Reactant: CC1=CSN=C(F)C1CN
Product: CC1=CSN[C@]2(F)NC[C@H]12
Barrier: 57.2 ± 0.7 kcal/mol

Reactant: CC1=CSN=C(F)C1CN
Product: C/C(C=S)=C\CN.N#CF
Barrier: 64.2 ± 0.7 kcal/mol

Reactant: CC1=CSN=C(F)C1CN
Product: CC1=CSN=C=C1CN.F
Barrier: 85.0 ± 0.7 kcal/mol

Reactant: C=CC(O)(C=C)B([O-])O
Product: C=C/C(O)=C\C.O=B[O-]
Barrier: 22.4 ± 0.6 kcal/mol

Reactant: C=CC(O)(C=C)B([O-])O
Product: C=C/C(O)=C/CB([O-])O
Barrier: 35.4 ± 0.6 kcal/mol

Reactant: C=CC(O)(C=C)B([O-])O
Product: C=[C-]C(O)(C=C)B(O)O
Barrier: 55.0 ± 0.6 kcal/mol

Reactant: CN1C2=C1[SiH2]CSC2
Product: C[N+]12[C-]=C1CSC[SiH2]2
Barrier: 20.6 ± 0.6 kcal/mol

Reactant: CN1C2=C1[SiH2]CSC2
Product: C/N=C1/[SiH2]C[S+]2C[C-]12
Barrier: 21.8 ± 0.6 kcal/mol

Reactant: CN1C2=C1[SiH2]CSC2
Product: C/N=C1\[SiH2]C[S+]2C[C-]12
Barrier: 26.3 ± 0.7 kcal/mol

Reactant: C=C(N)/C(N)=C(\OC)SC
Product: COC1(SC)CC(N)=C1N
Barrier: 40.4 ± 0.7 kcal/mol

Reactant: C=C(N)/C(N)=C(\OC)SC
Product: C=C(N)C(=N)C(OC)SC
Barrier: 81.2 ± 0.7 kcal/mol

Reactant: CCC#C/C(Br)=N\C
Product: C=NC(Br)=C=CCC
Barrier: 45.5 ± 0.6 kcal/mol

Reactant: CCC#C/C(Br)=N\C
Product: C=[NH+][C-](Br)C#CCC
Barrier: 70.1 ± 0.6 kcal/mol

Reactant: CCC#C/C(Br)=N\C
Product: CC=C=C=C(Br)NC
Barrier: 81.2 ± 0.6 kcal/mol